[R][SiH2]Cl with formic acid: computed barriers against R (electronic energies, gas phase; reactants and products apart; lowest routes found; machine-learned potential)

R = methylthio: CS[SiH2]Cl.O=CO → C=O.CS[SiH](O)Cl

| R | barrier (kJ/mol) | reaction energy (kJ/mol) |
|---|---|---|
| methoxy | 173 ± 2 | -83 ± 2 |
| phenyl | 178 ± 3 | -75 ± 3 |
| H | 198 ± 1 | -67 ± 1 |
| chloro | 185 ± 2 | -78 ± 2 |
| 4-pyridyl | 174 ± 3 | -75 ± 3 |
| bromo | 176 ± 2 | -76 ± 2 |
| methylthio | 169 ± 2 | -72 ± 2 |
| fluoromethyl | 164 ± 2 | -72 ± 2 |
| difluoromethyl | 174 ± 2 | -74 ± 2 |